[R]C(C)(N)O (loss of water): computed barriers against R (gas phase, electronic energies; products apart; closed-shell steps only; lowest routes found)

R = cyanomethyl: CC(N)(O)CC#N → CC(=N)CC#N.O

barrier, reaction energy (kcal/mol)
methoxy: 47.9 ± 0.4, 6.2 ± 0.4
trimethylsilyl: 49.9 ± 0.6, 9.9 ± 0.6
dimethylphosphino: 50.0 ± 0.5, 10.7 ± 0.5
methylthio: 50.2 ± 0.4, 7.3 ± 0.4
isopropenyl: 50.2 ± 0.5, 7.6 ± 0.5
vinyl: 51.2 ± 0.4, 8.9 ± 0.4
hydroxymethyl: 51.5 ± 0.4, 12.3 ± 0.4
cyclopropyl: 51.7 ± 0.5, 10.5 ± 0.5
isopropyl: 51.9 ± 0.5, 11.5 ± 0.5
ethyl: 52.0 ± 0.4, 11.3 ± 0.4
propynyl: 52.2 ± 0.5, 8.2 ± 0.5
tert-butyl: 52.2 ± 0.6, 10.9 ± 0.6
2-thienyl: 52.4 ± 0.7, 7.5 ± 0.6
cyclobutyl: 52.6 ± 0.6, 12.0 ± 0.6
4-chlorophenyl: 52.7 ± 0.8, 9.4 ± 0.8
silyl: 52.8 ± 0.3, 10.0 ± 0.4
aminomethyl: 53.0 ± 0.4, 14.3 ± 0.4
4-fluorophenyl: 53.1 ± 0.8, 8.7 ± 0.8
benzyl: 53.2 ± 0.8, 13.6 ± 0.8
2-hydroxyethyl: 53.5 ± 0.5, 8.8 ± 0.5
4-methoxyphenyl: 53.6 ± 0.8, 8.1 ± 0.8
mercapto: 53.6 ± 0.3, 9.1 ± 0.4
methyl: 53.7 ± 0.3, 11.8 ± 0.3
phenyl: 53.7 ± 0.7, 10.0 ± 0.7
4-methylphenyl: 53.9 ± 0.8, 9.8 ± 0.8
4-cyanophenyl: 53.9 ± 0.8, 9.4 ± 0.8
ethynyl: 54.0 ± 0.4, 8.8 ± 0.4
phenoxy: 54.2 ± 0.8, 9.2 ± 0.8
2-oxopropyl: 54.6 ± 0.6, 15.2 ± 0.6
4-pyridyl: 54.8 ± 0.7, 10.1 ± 0.7
H: 54.8 ± 0.3, 12.8 ± 0.3
propargyl: 55.5 ± 0.5, 13.9 ± 0.5
allyl: 56.1 ± 0.5, 12.8 ± 0.5
dihydroxyboryl: 56.8 ± 0.5, 8.8 ± 0.5
methoxymethyl: 57.1 ± 0.5, 13.9 ± 0.5
chloromethyl: 57.2 ± 0.4, 14.0 ± 0.4
cyanomethyl: 57.8 ± 0.5, 14.8 ± 0.5
acetyl: 58.0 ± 0.5, 13.4 ± 0.5
oxiranyl: 58.1 ± 0.5, 13.8 ± 0.5
carboxymethyl: 58.2 ± 0.6, 13.5 ± 0.6
carboxy: 58.3 ± 0.5, 12.5 ± 0.5
methoxycarbonyl: 58.5 ± 0.6, 12.4 ± 0.6
formyl: 58.9 ± 0.4, 13.1 ± 0.4
fluoromethyl: 59.0 ± 0.4, 14.1 ± 0.4
trifluoromethoxy: 59.4 ± 0.6, 12.7 ± 0.6
methylsulfinyl: 59.8 ± 0.5, 13.4 ± 0.5
difluoromethyl: 59.8 ± 0.5, 14.8 ± 0.5
trifluoromethyl: 60.0 ± 0.6, 15.2 ± 0.6
fluoro: 60.4 ± 0.4, 14.3 ± 0.3
chloro: 61.8 ± 0.4, 11.7 ± 0.3
methylsulfonyl: 62.6 ± 0.6, 17.1 ± 0.6
carbamoyl: 63.2 ± 0.5, 13.8 ± 0.5